Partners for CC(=O)OO: lowest computed barriers found (electronic energies, gas phase; reactants and products apart; closed-shell steps only; ±0.5 kcal/mol)

| partner | products | barrier (kcal/mol) | reaction energy (kcal/mol) |
|---|---|---|---|
| methylamine | CC(=O)O.C[NH2+][O-] | 16 | -8 |
| 2-methoxybutadiene | C=CC1(OC)CO1.CC(=O)O | 17 | -46 |
| hydrogen bromide | CC(O)(Br)OO | 25 | +4 |
| hydrazoic acid | CC1(OO)NN=NO1 | 31 | +16 |
| phosphaethene | C=[PH+][O-].CC(=O)O | 16 | -75 |
| nitric acid | CC(O)(OO)O[N+](=O)[O-] | 16 | +6 |
| furan | CC(=O)O.O=C/C=C\C=O | 20 | -50 |
| hydrogen sulfide | CC(=O)O.O=[SH2] | 22 | -28 |
| methyl hydroperoxide | COOC(C)(O)OO | 38 | -3 |
| aniline | C[C@@](O)(OO)[C@@H]1C=CC=CC1=N | 41 | +23 |
| formic acid | CC(O)(OO)OC=O | 17 | +4 |
| hydrogen chloride | CC(O)(Cl)OO | 29 | +5 |
| methyllithium | [Li][O]C(C)(C)OO | 18 | -47 |
| 1-methoxybutadiene | C=C[C@@H]1O[C@H]1OC.CC(=O)O | 16 | -47 |
| imidazole | CC(=O)O.N=C/N=C\C=O | 21 | -29 |
| nitrone | CN1COC(C)(OO)O1 | 17 | -7 |